Calculated relative energies of isomers, kcal/mol (electronic energies, gas phase; best shapes found)

| isomer | energy |
|---|---|
| C[C@]1(F)OC[C@H]1F | 0.0 |
| CC(F)(F)C1CO1 | 2.0 ± 0.5 |
| C=C(F)C(F)CO | 3.7 ± 0.5 |
| CC1(F)[OH+]C[C-]1F | 91.0 ± 0.5 |

| isomer | energy |
|---|---|
| C=C(C)C#CC(C)CON | 0.0 |
| CC(C)=C=C=C(C)CON | 6.6 ± 0.7 |
| CC(C)=C=C1CC1CON | 17.7 ± 0.7 |
| CC(C)=C=C1[C@H](C)[C@@H]1ON | 17.8 ± 0.7 |

| isomer | energy |
|---|---|
| C=C1C(C)NSN1C | 0.0 |
| C/N=C(\C)C(C)N=S | 14.4 ± 2.1 |
| C[C@H]1N2SN(C)[C@]12C | 31.5 ± 0.6 |

| isomer | energy |
|---|---|
| CC/C(C)=C/C1=NCCN1 | 0.0 |
| C=C(C=C1NCCN1)CC | 9.7 ± 0.7 |
| C=C(/[C-]=C1\NCC[NH2+]1)CC | 79.7 ± 0.7 |